Lowest calculated barriers found (gas phase, no zero-point energy; reactants and products apart; closed-shell steps only; machine-learned potential)

reaction, barrier, reaction energy (kcal/mol)
CCC[SiH2]C1(C)CC1>>C/C=C(/C)[SiH2]CCC,68.2 ± 0.6,-6.6 ± 0.6
CCC[SiH2]C1(C)CC1>>C=C(CC)[SiH2]CCC,75.0 ± 2.1,-4.9 ± 0.6
CCC[SiH2]C1(C)CC1>>C=CC.CC1([SiH3])CC1,76.6 ± 0.6,+31.2 ± 0.6
CCC1=NN[C@@H](C)C[C@H]1C>>C=CCC(C)/C(CC)=N\N,74.1 ± 0.7,+21.9 ± 0.7
CCC1=NN[C@@H](C)C[C@H]1C>>CCC(=N)C(C)CC(C)=N,84.1 ± 0.7,-5.4 ± 0.7
CCC1=NN[C@@H](C)C[C@H]1C>>CCC/C(C)=C(/CC)N=N,101.5 ± 0.7,+28.0 ± 0.7
CCN1[C]C=N1.ONCCCCl>>CCN1N=CC1ONCCCCl,4.2 ± 0.9,-71.1 ± 0.8
C/C=C(/CCO)OCN>>C=C(CC)OCN.C=O,39.2 ± 0.6,+16.9 ± 0.6
C/C=C(/CCO)OCN>>C/C=C(/C)OCN.C=O,92.2 ± 0.6,+19.3 ± 0.6
C=C1C=[NH+][BH2-]C1.FC1=CN=CC1>>F[C@@]12C=N[C@@H](C[C@]13C=[NH+][BH2-]C3)C2,12.5 ± 0.8,-31.3 ± 0.8
C/C=C(/C)C(=N)CC(C)C>>C=C(N)/C(C)=C\C.C=CC,63.8 ± 0.7,+27.7 ± 0.7
C/C=C(/C)C(=N)CC(C)C>>CC[C@@]1(C)C[C@@H](C)CC1=N,76.7 ± 2.1,-15.2 ± 0.7
C/C=C(/C)C(=N)CC(C)C>>C/C=C(/C)C=N.C=C(C)C,82.4 ± 0.7,+22.5 ± 0.7
C/C=C(/C)C(=N)CC(C)C>>C/C=C(C)\N=C\CC(C)C,96.6 ± 2.3,+3.7 ± 0.7
C/C=C(/C)C(=N)CC(C)C>>C/C=C(/C)C#N.CC(C)C,101.1 ± 0.7,+2.9 ± 0.7
O=C[C@@]1(S)OCO[C@@]12NO2>>N=C(O)OCOC(=S)C=O,29.9 ± 0.7,-48.2 ± 0.7
O=C[C@@]1(S)OCO[C@@]12NO2>>N=C1OCOC1(C=O)[SH]=O,33.3 ± 0.7,-23.9 ± 0.7
O=C[C@@]1(S)OCO[C@@]12NO2>>O=CC1(S)NC(=O)OCO1,46.0 ± 2.1,-70.7 ± 0.7
O=C[C@@]1(S)OCO[C@@]12NO2>>O=CC(=S)C1(OCO)NO1,46.1 ± 0.7,+11.2 ± 0.7
O=C[C@@]1(S)OCO[C@@]12NO2>>NC(=O)C(S)(C=O)OC=O,50.0 ± 0.7,-76.3 ± 0.7
O=C[C@@]1(S)OCO[C@@]12NO2>>O[C@H]1N2O[C@]23OCO[C@]13S,79.0 ± 0.7,+18.1 ± 0.7
CCN(N)C(S)[SiH2]C>>CC[NH+](N)C([S-])[SiH2]C,32.8 ± 0.6,+15.5 ± 0.6
CCN(N)C(S)[SiH2]C>>CCN(N)/C=[SiH]/C.S,57.0 ± 0.6,+41.0 ± 0.6
CCN(N)C(S)[SiH2]C>>CC[NH+](N)C(S)[SiH-]C,58.3 ± 0.6,+48.6 ± 0.6
CCN(N)C(S)[SiH2]C>>CC/N=C(/S)[SiH2]C.N,64.4 ± 0.6,-10.9 ± 0.6
CCN(N)C(S)[SiH2]C>>CCNN.C[SiH2]C=S,86.5 ± 0.6,+24.6 ± 0.6